Lowest calculated barriers found (gas phase, electronic energies; products apart; closed-shell steps only; machine-learned potential)

reaction, barrier, reaction energy (kJ/mol)
C1=NCCCO1 >> C=C.C=NC=O  221 ± 2  143 ± 2
C1=NCCCO1 >> [C-]#[N+]CCCO  301 ± 2  79 ± 2
C1=NCCCO1 >> C=CCNC=O  317 ± 2  -7 ± 2
C1=NCCCO1 >> C=CC/N=C\O  338 ± 2  55 ± 2
C1=NCCCO1 >> C=NCCC=O  357 ± 2  55 ± 2
C1=NCCCO1 >> C=COCN=C  406 ± 2  120 ± 2
C#CC(=[NH2+])O[BH-](C)C >> C=C=C(N)OB(C)C  73 ± 2  -111 ± 2
CC(=N)N1PCC1=O >> C=P.CC(=N)N=C=O  252 ± 2  141 ± 2
CC(=N)N1PCC1=O >> CC(=N)/N=P/CC=O  292 ± 2  101 ± 2
CC(=N)N1PCC1=O >> C/C(N)=[N+]1\PC=C1[O-]  325 ± 2  83 ± 2
CC(=N)N1PCC1=O >> CC(=N)NPC=C=O  353 ± 2  47 ± 2
CC(=N)N1PCC1=O >> CC(=N)N1[PH]2=CC12O  358 ± 2  87 ± 2
C1=CC2(C1)CCC2 >> C=CC=C1CCC1  153 ± 1  -47 ± 1
C1=CC2(C1)CCC2 >> CCCC1=CC=C1  300 ± 8  118 ± 1
C1=CC2(C1)CCC2 >> C#C.C=C1CCC1  311 ± 8  137 ± 1
CC(C)=C(NO)N(C)CO >> C/N=C(\NO)C(C)C.C=O  137 ± 3  61 ± 3
CC(C)=C(NO)N(C)CO >> C=C(C)C(=N)N(C)CO.O  162 ± 9  -148 ± 3
CC(C)=C(NO)N(C)CO >> CC(C)/C(=N/O)N(C)CO  219 ± 3  -53 ± 3
C[C@H]1C(O)=C(F)[C@]1(C)C#CF >> C/C=C(O)\C(F)=C(\C)C#CF  156 ± 3  -37 ± 3
C[C@H]1C(O)=C(F)[C@]1(C)C#CF >> C[C@H]1C(=O)[C@]2(F)/C(=C/F)[C@]12C  222 ± 3  -104 ± 3
C[C@H]1C(O)=C(F)[C@]1(C)C#CF >> C[C@]12C(F)=C(O)[C@@]1(C)/C2=C/F  259 ± 9  -13 ± 3
C[C@H]1C(O)=C(F)[C@]1(C)C#CF >> CCC(C)(C#CF)C(F)=C=O  335 ± 3  13 ± 3
N=C1CCC(Cl)(Cl)C(N)=N1 >> N=C1CCC(Cl)(Cl)C(=N)N1  197 ± 3  -1 ± 3
N=C1CCC(Cl)(Cl)C(N)=N1 >> Cl.N=C1CC=C(Cl)C(N)=N1  254 ± 3  66 ± 3
N=C1CCC(Cl)(Cl)C(N)=N1 >> N#CCCC(Cl)(Cl)C(=N)N  267 ± 3  30 ± 3
N=C1CCC(Cl)(Cl)C(N)=N1 >> N[C@H]1N=C2N[C@H]2CC1(Cl)Cl  383 ± 9  260 ± 3
N=C1CCC(Cl)(Cl)C(N)=N1 >> N=C=NC(=N)CCC(Cl)Cl  395 ± 3  90 ± 3
N=C1CCC(Cl)(Cl)C(N)=N1 >> CCC(Cl)(Cl)/C(N)=N\C#N  433 ± 3  51 ± 3
CC(C)CN(C)C=N >> C/N=C/N.C=C(C)C  247 ± 2  73 ± 2
CC(C)CN(C)C=N >> C/N=C\N.C=C(C)C  274 ± 2  80 ± 2
CC(C)CN(C)C=N >> C=CC.CN(C)C=N  353 ± 9  108 ± 2
CC(C)CN(C)C=N >> C=C(C)C.CNC=N  360 ± 2  72 ± 2